Easiest reactions found, calculated (electronic energies, gas phase; relative to separate molecules; products apart, ions in contact; closed-shell steps only)

product, barrier, reaction energy (kcal/mol)

Start: C[C@@H](Br)[C@H]([C@@H]1CO1)C(C)(C)C
Br.C=C[C@H]([C@@H]1CO1)C(C)(C)C	56.3 ± 0.8	+20.5 ± 0.8
C[C@@H](Br)[C@H](CC=O)C(C)(C)C	59.5 ± 2.1	-22.1 ± 0.8
[CH2-]/[O+]=C\[C@@H]([C@@H](C)Br)C(C)(C)C	61.7 ± 2.1	+45.5 ± 0.8
CC(=O)[C@@H]([C@@H](C)Br)C(C)(C)C	64.0 ± 2.1	-25.8 ± 0.8
C=C(C)C.C[C@@H](Br)C[C@@H]1CO1	105.3 ± 0.8	+18.9 ± 0.8


Start: C=C=C(O)F.O=C1CN=C1P
C=C(C(=O)F)C1(P)NCC1=O	1.5 ± 0.8	-64.5 ± 0.8
C=C(C(=O)F)N1CC(=O)C1P	13.5 ± 0.8	-61.6 ± 0.8
C#C[C@@](O)(F)[C@]1(P)NCC1=O	25.4 ± 0.8	-27.6 ± 0.8


Start: C=C(/N=C\O)OCO
C/C(=N\C=O)OCO	17.3 ± 0.6	-15.1 ± 0.6
C=C(O)/N=C\O.C=O	51.4 ± 0.6	+14.3 ± 0.6


Start: Cc1c[c-][n+](C)nc1
CC1=C=CN(C)N=C1	77.4 ± 0.6	+13.0 ± 0.6


Start: C=C=CC=C=S.CC1=CC2ON12
C=C1C=CC(=S)[C@@]2(C)[C@@H]1[C@H]1ON12	21.7 ± 0.8	-82.2 ± 0.8
C=C1C=CC(=S)[C@@H]2[C@@H]3ON3[C@]12C	22.2 ± 0.9	-83.7 ± 0.8
C#C[C@@H](C=C=S)[C@]1(C)C[C@@H]2ON21	35.4 ± 0.8	-35.0 ± 0.8


Start: C=C(Cl)C1(C#CC(F)=S)CC1
C=C(Cl)C1=C(C2=C(F)S2)CC1	47.9 ± 0.8	+22.3 ± 0.8
FC(=S)C#CC1=C(Cl)CCC1	49.5 ± 2.1	-26.5 ± 0.8
C=C(Cl)C1=C=C=C(F)SCC1	51.1 ± 2.1	+8.0 ± 0.8
C=C/C(C#CC(F)=S)=C(\C)Cl	63.6 ± 2.1	-11.2 ± 0.8
C=C(Cl)[C@@]12C[C@@H]1C2=C=C(F)S	67.7 ± 0.8	+33.3 ± 0.8
C#CCl.FC(=S)C=C=C1CC1	85.7 ± 0.8	+53.0 ± 0.8


Start: CP(C)[SiH2][Cl+]CO
C=[OH+].CP(C)[SiH2]Cl	6.7 ± 0.5	-1.9 ± 0.5
CP(C)[SiH2][OH+]CCl	8.9 ± 0.5	-6.8 ± 0.5
CP(C)[SiH2]C(=[OH+])Cl.[H][H]	76.4 ± 0.5	+35.5 ± 0.5


Start: Nc1o[nH]op(C[SiH3])c1O
N=O.NC(=O)/C(O)=P\C[SiH3]	20.2 ± 1.0	-2.5 ± 0.7
C=[SiH2].NC1ONOP=C1O	58.5 ± 0.8	+45.6 ± 0.7


Start: C/C=C(\N=S)N(C)CC
C=C/C(=N\S)N(C)CC	8.6 ± 2.1	-20.6 ± 2.1
C=C/C(N[S-])=[N+](/C)CC	27.0 ± 2.1	-16.0 ± 2.1
C/C=C1\N=[SH]CN1CC	27.3 ± 2.1	+4.6 ± 2.1


Start: CC1C/C(=N/N)CO1
CC1C/C(=[NH+]/[NH-])CO1	69.5 ± 0.6	+23.9 ± 0.6
CC1C=C(NN)CO1	78.3 ± 0.6	+9.0 ± 0.6
COC(C)CC#[N+][NH-]	83.2 ± 0.6	+41.9 ± 0.6


Start: CCNC(C)(C)O
CC(C)=O.CCN	38.9 ± 0.5	+9.7 ± 0.5
CCN=C(C)C.O	49.3 ± 0.5	+10.8 ± 0.5
C=C(C)NCC.O	51.5 ± 0.5	+13.3 ± 0.5
C.CCNC(C)=O	73.5 ± 0.5	-7.3 ± 0.5
C.CC/N=C(/C)O	91.4 ± 0.5	+7.4 ± 0.5
CC(C)=N.CCO	94.7 ± 0.5	+16.8 ± 0.5


Start: CCC(C)(NCO)C(=O)[SiH2]C
C=O.CCC(C)(N)C(=O)[SiH2]C	38.4 ± 0.8	+14.4 ± 0.8
C/C=C(\C)C(=O)[SiH2]C.NCO	76.3 ± 0.8	+13.1 ± 0.8
C=C(NCO)C(=O)[SiH2]C.CC	110.8 ± 0.8	+15.4 ± 0.8